Calculated reactions, lowest barriers found (gas phase, electronic energies; relative to separate molecules; products apart, ions in contact; closed-shell steps only)

product, barrier, reaction energy (eV)

Start: CC[C@H](OCN)[C@@H](N)C=O
C=N.CC[C@H](O)[C@@H](N)C=O	2.52 ± 0.03	0.59 ± 0.03
C/C=C/OCN.N/C=C\O	2.65 ± 0.03	1.09 ± 0.03
CCC(=O)C(N)C=O.CN	2.72 ± 0.03	0.17 ± 0.03
CCCOCN.NC=C=O	2.95 ± 0.03	1.23 ± 0.03
CCC(OCN)/C(N)=C\O	3.27 ± 0.03	0.24 ± 0.03


Start: CC(=O)NN1NO1.CCCC(N)=O
CC(=O)[N+]#N.CCCC(N)=O.N[O-]	1.39 ± 0.04	-0.63 ± 0.10
CCCC(N)(O)O/C(C)=N\N1NO1	1.39 ± 0.04	0.73 ± 0.04
CCCC(=N)OC(C)(O)NN1NO1	1.81 ± 0.04	0.49 ± 0.04


Start: CN1C[C@H](O)C[C@H]1S
C[NH+]1CC(O)CC1[S-]	1.14 ± 0.02	0.67 ± 0.02
CN1C=CCC1S.O	3.11 ± 0.02	0.37 ± 0.02
CC(O)CN(C)C=S	3.19 ± 0.02	-0.27 ± 0.02
CN1CC=CC1S.O	3.35 ± 0.02	0.54 ± 0.03
CN(C)C(S)CC=O	3.98 ± 0.02	0.42 ± 0.02


Start: CC(=O)c1cnoc1F
C/C(O)=C(/C#N)C(=O)F	1.62 ± 0.09	-1.58 ± 0.03
C=C(O)c1cnoc1F	2.97 ± 0.03	0.54 ± 0.03